Retro-[4+2] cycloaddition, calculated barrier and reaction energy (electronic energies, gas phase; products apart; closed-shell steps only; from a machine-learned potential)

barrier, reaction energy in kcal/mol
- C=C1CC(C)C(CCl)=NO1 → C/C=C(/CCl)N=O.C=C=C: 83.2 ± 0.8, 62.0 ± 0.7
- CC1C=NSC(C(P)=C=N)=N1 → C#N.C/C=N/C(=S)C(P)=C=N: 42.7 ± 0.8, 15.1 ± 0.8
- COC1=C(Cl)ONCC1 → C=C(OC)C(=O)Cl.C=N: 17.8 ± 0.6, -22.1 ± 0.6
- CCC1=NC(C)(N)COP1 → C=O.CCC(=P)/N=C(\C)N: 60.6 ± 0.7, 36.7 ± 0.7
- C=C1CC(C)C(CCl)=NO1 → C/C=C(\CCl)N=O.C=C=C: 78.7 ± 0.7, 61.3 ± 0.7
- CC1C=NSC(C(P)=C=N)=N1 → C/C=C\N=S.N#CC(P)=C=N: 62.5 ± 2.1, 44.8 ± 2.1
- N[C@@H]1C(C=O)=COC[C@@H]1O → C=CO.NC=C(C=O)C=O: 55.2 ± 0.7, 16.0 ± 0.7
- CON1C[C@@H]2C[C@H]1N=C2C → C=NOC.CC1=CCC=N1: 38.0 ± 0.7, 17.0 ± 0.7
- OC1=CSCCO1 → C=C.O=C(O)C=S: 37.3 ± 0.5, 15.2 ± 0.5
- CC1CCOC(CBr)=N1 → C/C=N/C(=O)CBr.C=C: 49.8 ± 0.6, 29.8 ± 0.7
- NC1=CNNCO1 → C=N.N=CC(N)=O: 27.8 ± 0.5, -17.1 ± 0.5
- CC1(N)C=C=NNC1 → C/C(N)=C/C#N.C=N: 11.7 ± 0.6, -49.2 ± 0.6